[1,5] shift of a group, calculated (gas phase, electronic energies; machine-learned potential)

reaction energy, barrier in eV
- CCCC1(C)C(Cl)=CC=C1Br → CCCC1=C(Cl)C=CC1(C)Br: -0.04 ± 0.03, 2.29 ± 0.03
- CC1=CC(C)C(CO)=C1C → CC1=C(C)C(C)(CO)C=C1: 0.02 ± 0.02, 2.15 ± 0.02
- CCCC1(C)C(Cl)=CC=C1Br → CCCC1(Cl)C=CC(Br)=C1C: 0.00 ± 0.03, 2.06 ± 0.03
- C=CC1=CC2=C(CC1)S2 → C=CC12C=C1C(=S)CC2: 0.51 ± 0.03, 0.90 ± 0.09
- C/C(=N/OO)C1=CCC1=O → CC(=[N+]=O)C1=CCC1([O-])O: 0.32 ± 0.09, 1.57 ± 0.09
- C=C/C(F)=C(\OPC)C(=C)C → C=C(C)C(=O)/C(F)=C\CPC: -0.15 ± 0.03, 1.71 ± 0.04